Loss of acetaldehyde: 6 computed examples (gas phase, no zero-point energy; products apart; closed-shell steps only)

reaction energy, barrier in eV
CCC(=O)CSC(C)O>>CC=O.CCC(=O)CS  0.66 ± 0.03  2.29 ± 0.03
C/C(=C\[C@H](C)S)[C@@H](C)O>>C/C=C\C(C)S.CC=O  0.69 ± 0.03  3.76 ± 0.03
CC1=C([C@H](C)O)C(Cl)=C[Si@@H]1C>>CC1=CC(Cl)=C[SiH]1C.CC=O  0.56 ± 0.03  3.69 ± 0.03
CCP(C1=CCO1)C(C)O>>CC/P=C1\CCO1.CC=O  0.48 ± 0.03  1.49 ± 0.03
CC(O)/C(Cl)=C/CC=N>>CC=O.N=CC/C=C\Cl  0.71 ± 0.03  3.88 ± 0.03
C=C[C@]1([C@H](C)O)C[C@@H]1C>>C/C=C1\CC1C.CC=O  0.99 ± 0.02  2.17 ± 0.02